Computed reactions and their energies (gas phase, electronic energies; relative to separate molecules; products apart, ions in contact; closed-shell steps only; machine-learned potential)

C=CC(=O)C#N
1. N#CC1=CCO1; energy change 25.8 ± 0.4 kcal/mol  (ring closure (ring of 4))
2. [C-]#[N+]CC=C=O; energy change 22.1 ± 0.4 kcal/mol  ([2,3] sigmatropic shift)
3. N#CCC=C=O; energy change -0.2 ± 0.4 kcal/mol  ([1,3] shift of a group)
4. C=C=C(O)C#N; energy change 24.1 ± 0.4 kcal/mol  ([1,3] hydrogen shift)
5. [O-]C1=C=[NH+]C=C1; energy change 40.2 ± 0.4 kcal/mol
6. N=C1C=CC1=O; energy change 15.2 ± 0.4 kcal/mol

* * *

C=C(C)[Si](Br)(NC)ONC
1. C=C(C)O[Si](Br)(NC)NC; energy change -54.9 ± 0.7 kcal/mol
2. C=C(C)[Si](O)(Br)NC.C=N; energy change -22.6 ± 0.7 kcal/mol
3. CNO[Si]1(Br)N(C)C1(C)C; energy change 30.6 ± 0.7 kcal/mol
4. C=C(C)[SiH](Br)NC.CN=O; energy change 57.9 ± 0.7 kcal/mol

* * *

C=C(O)NCC.O=CCB(O)S
1. CC/N=C(\O)CC(O)CB(O)S; energy change -25.6 ± 0.8 kcal/mol  (addition)
2. CCNC(=O)COCCB(O)S; energy change -30.4 ± 0.8 kcal/mol  (addition)

* * *

C=CCC(C)=N.NC1=NCC1Cl
1. CC(=N)C[C@H](C)[C@]1(N)N=C[C@H]1Cl; energy change -18.8 ± 0.8 kcal/mol  (addition)
2. C=CCC(C)=N.N=C1NCC1Cl; energy change 0.7 ± 0.8 kcal/mol  (hydrogen shift, carried by another molecule)

* * *

C1=C[C@@H]2CO[C@H]12.ONCOP
1. ONCOP[C@H]1C[C@@H]2CO[C@@H]21; energy change -36.5 ± 0.8 kcal/mol  (addition)
2. ONCOP[C@H]1C[C@H]2OC[C@H]21; energy change -32.2 ± 0.8 kcal/mol  (addition)
3. ON(COP)[C@H]1C[C@@H]2CO[C@@H]21; energy change -26.5 ± 0.8 kcal/mol  (addition)

* * *

OC1(O)OCNCC1=S
1. O=C(O)C(=S)CNCO; energy change -2.0 ± 0.7 kcal/mol
2. O.O=C1OCNCC1=S; energy change 8.0 ± 0.6 kcal/mol  (loss of water)
3. O=CNCC(S)=C(O)O; energy change -13.2 ± 0.7 kcal/mol
4. OC1(O)OCN2CC21S; energy change 19.0 ± 0.6 kcal/mol

* * *

CCC1C=NN=C1SCF
1. CCC1=C(SCF)N=NC1; energy change 4.1 ± 0.7 kcal/mol  ([1,5] hydrogen shift)
2. CCC1=CN=NC1SCF; energy change 6.2 ± 0.7 kcal/mol  ([1,5] hydrogen shift)
3. CCC1(SCF)C=CN=N1; energy change 7.0 ± 0.7 kcal/mol  ([1,5] shift of a group)
4. CCC1C=C(SCF)N=N1; energy change 5.9 ± 0.7 kcal/mol  ([1,5] shift of a group)
5. C=C.FCSc1ccn[nH]1; energy change 7.0 ± 0.7 kcal/mol  (loss of ethylene)

* * *

C=C(P)CO.NCC1=CN1N
1. NC[C@]12CC(CO)=[PH2][C@H]1N2N; energy change -35.7 ± 0.8 kcal/mol  ([3+2] cycloaddition)
2. C[C@](P)(CO)[C@H]1/C(=C/N)N1N; energy change -49.8 ± 0.8 kcal/mol  (addition)
3. CC(P)(CO)NN1C=C1CN; energy change -23.6 ± 0.8 kcal/mol  (addition)

* * *

NC12CON1C=CC2=O
1. N[C@]12CO[C@H](C=N1)C2=O; energy change -32.2 ± 0.6 kcal/mol  ([1,3] shift of a group)
2. N=C1CONC=CC1=O; energy change -6.4 ± 0.7 kcal/mol

* * *

C=C(C)C(C#N)(C=O)CCC
1. C=C1C[C@H](O)[C@@]1(C#N)CCC; energy change 12.2 ± 0.8 kcal/mol
2. C=C(C)C(=C=O)C#N.CCC; energy change 18.8 ± 0.8 kcal/mol
3. C=C1COCC1(C#N)CCC; energy change 2.7 ± 0.8 kcal/mol
4. CCC(C=O)C(C#N)=C(C)C; energy change -6.0 ± 0.8 kcal/mol

* * *

C=C(P)/N=N/Cl.CC1=NSOC1
1. CC12COSN1CC(P)=NN2Cl; energy change -16.0 ± 0.8 kcal/mol  ([4+2] cycloaddition)
2. C/C(P)=N\[N-]Cl.Cc1co[s+]n1; energy change 17.9 ± 2.2 kcal/mol  (hydrogen transfer between molecules)
3. CC1=NSOC1N(Cl)/N=C(\C)P; energy change -17.8 ± 0.9 kcal/mol  (addition)
4. C=C(P)[N-]NCl.C=C1CO[S+]=N1; energy change 40.0 ± 2.2 kcal/mol  (hydrogen transfer between molecules)

* * *

C=N/N=C\CO.NP(F)C=C=O
1. C=N/N=C\CO/C(O)=C\P(N)F; energy change -9.8 ± 0.8 kcal/mol  (addition)
2. C=NN(/C=C\O)/C(O)=C/P(N)F; energy change -11.3 ± 0.8 kcal/mol  (addition)
3. C=NN(/C=C\O)C(=O)CP(N)F; energy change -37.8 ± 0.8 kcal/mol  (addition)